Easiest reactions found, calculated (gas phase, electronic energies; reactants and products apart; closed-shell steps only; machine-learned potential)

From O=C(S)C1CN1
- OC(=S)C1CN1: barrier 144 ± 2 kJ/mol, ΔE = +12 ± 2 kJ/mol
- C=[NH+]/C=C(\[O-])S: barrier 176 ± 2 kJ/mol, ΔE = +28 ± 2 kJ/mol
- O[C@]1(S)[C@H]2CN21: barrier 265 ± 2 kJ/mol, ΔE = +141 ± 2 kJ/mol
- C=N/C=C(\O)S: barrier 267 ± 2 kJ/mol, ΔE = +17 ± 2 kJ/mol
- C=NCC(=O)S: barrier 293 ± 2 kJ/mol, ΔE = -24 ± 2 kJ/mol
- O/C(S)=C1\CN1: barrier 297 ± 2 kJ/mol, ΔE = +133 ± 2 kJ/mol


From BrC1=C2CC12.NCC1COO1
- NC[C@H]1CO[C@]2(CC=C2Br)O1: barrier 25 ± 3 kJ/mol, ΔE = -628 ± 3 kJ/mol


From CC(/C=C\O)=C\CBr
- Br.C=C/C(C)=C\C=O: barrier 103 ± 3 kJ/mol, ΔE = +45 ± 3 kJ/mol
- Br.C=CC(=C)/C=C\O: barrier 151 ± 2 kJ/mol, ΔE = +82 ± 2 kJ/mol
- CC1=C[C@H](O)[C@@H]1CBr: barrier 222 ± 2 kJ/mol, ΔE = +43 ± 2 kJ/mol
- C/C(=C\CBr)CC=O: barrier 274 ± 2 kJ/mol, ΔE = -18 ± 2 kJ/mol


From C[C@]1(O)CCOC[C@@H]1Cl
- C[C@@]1(Cl)CCOC[C@H]1O: barrier 260 ± 3 kJ/mol, ΔE = -2 ± 3 kJ/mol
- CC1(O)C=COCC1.Cl: barrier 261 ± 3 kJ/mol, ΔE = +64 ± 3 kJ/mol
- CC1=CCOCC1Cl.O: barrier 321 ± 3 kJ/mol, ΔE = +65 ± 3 kJ/mol
- C=C[C@](C)(O)[C@@H](Cl)CO: barrier 352 ± 3 kJ/mol, ΔE = +60 ± 3 kJ/mol
- CCOCC(Cl)C(C)=O: barrier 374 ± 3 kJ/mol, ΔE = +42 ± 3 kJ/mol
- CC[C@](C)(O)[C@@H](Cl)C=O: barrier 381 ± 9 kJ/mol, ΔE = +14 ± 3 kJ/mol
- CC(=O)CCOCCCl: barrier 386 ± 3 kJ/mol, ΔE = +43 ± 3 kJ/mol